Calculated reaction energies (electronic energies, gas phase; products apart; machine-learned potential)

C=C/C(N=N)=C(/C)N=S
1. CC=C=C(C)N=S.N#N; reaction energy -39.6 ± 2.1 kcal/mol  (loss of nitrogen)
2. C=C/C(=N/N)C(=C)N=S; reaction energy 0.5 ± 2.1 kcal/mol  ([1,5] hydrogen shift)
3. C=CC([N+]#N)/C(C)=N\[S-]; reaction energy -0.4 ± 2.1 kcal/mol  ([1,3] hydrogen shift)

---

CC/C(C)=C(/C(C)O)N(C)O
1. C/C=C(C)\C(=N\C)C(C)O.O; reaction energy -22.0 ± 0.8 kcal/mol  (loss of water)